Calculated relative energies of isomers, kcal/mol (gas phase, no zero-point energy; best shapes found; ±0.6 kcal/mol)

isomer,energy
C/N=C1/C[SiH2]C1(C)C,0.0
C=C(C)/C(C[SiH3])=N\C,2.6
C=C(C)/C(C[SiH2-])=[NH+]\C,31.6
CN1[C@]2(C[SiH3])C[C@@]12C,41.2

isomer,energy
CC(O)/C(N)=C\C=O,0.0
C[C@H]1O[C@@H](O)C=C1N,0.5
C=C/C(N)=C\C(O)O,11.8
C[C@H]1O[C@@]1(N)CC=O,17.3
C[C@H]1O[C@H]2O[C@H]2[C@@H]1N,20.3
CC([O-])C(=[NH2+])/C=C/O,45.8

isomer,energy
CNC1(N)C=CCCC1,0.0
C=CCCCC(=N)NC,5.3
C=CCCC/C(N)=N\C,8.2

isomer,energy
NC[C@H]1CNC[C@@H](O)CO1,0.0
OCCOC1CNCNC1,0.7
C=NCC(CN)OCCO,11.5

isomer,energy
C/C(=C\C(=O)F)C(C)(F)C=O,0.0
C=C(F)C(C)(C=O)CC(=O)F,3.3
C[C@]1(C=O)C=C(F)O[C@@]1(C)F,9.4
C[C@]1(C=O)C=C(F)O[C@]1(C)F,9.5
C=C(F)[C@]1(C)C=C(F)O[C@H]1O,21.9
C=C(F)C(C)(C=O)/C=C(\O)F,25.1
C=C(F)OC/C(F)=C(/C)C=O,35.2

isomer,energy
CNC[C@H]1CC[C@](C)(N)N1C,0.0
CCC(C)(N)N(C)C/C=N/C,13.7
CCC(C)(N)N(C)/C=C/NC,14.3

isomer,energy
CC(=O)C(=N)C(C)(S)C=C=N,0.0
C[C@]1(O)S[C@](C)(C=C=N)C1=N,1.9
C=C(C=C=N)C(=N)C(C)(O)S,7.1

isomer,energy
CCC(=O)/C=C/C=N,0.0
CC/C(O)=C/C#CN,22.6
CCC(O)C=C=C=N,35.5

isomer,energy
NC(N)=CC=O,0.0
N=C(N)/C=C\O,3.0
NC(N)=C=CO,37.6
C#CC(N)(N)O,40.0
NC([NH3+])=C=C[O-],72.6
[NH-]C([NH3+])=C=CO,74.7

isomer,energy
C[C@@H]1C[C@H](C)[Si@@](C)(Cl)C1,0.0
C[C@H]1CC(C)(C)C[Si@H]1Cl,11.9
C[C@H]1CC(C)(C)C[Si@@H]1Cl,12.2
C=C(CCC)C[SiH](C)Cl,22.5
C=C(C)C[C@H](C)[Si@@H](C)Cl,23.2